Computed reactions, easiest found (gas phase, no zero-point energy; reactants and products apart; ±0.6 kcal/mol)

From CO.CSC(=O)CBr

| product | barrier (kcal/mol) | reaction energy (kcal/mol) | kind |
|---|---|---|---|
| COC(=O)CBr.CS | 37.2 | -5.2 |  |
| COC(O)(CBr)SC | 40.4 | -3.8 | addition |
| Br.COCC(=O)SC | 53.7 | +2.4 |  |

From C=CB(O)C(O)=C=C(C)[SiH3]

| product | barrier (kcal/mol) | reaction energy (kcal/mol) | kind |
|---|---|---|---|
| C/C([SiH3])=C1\CC=[B-](O)C1=[OH+] | 30.0 | -2.5 | ring closure (ring of 5) |
| CC([SiH3])=C=C1OCCB1O | 70.3 | -4.3 |  |